Computed reactions, easiest found (gas phase, electronic energies; reactants and products apart; closed-shell steps only)

Reactions of N#C[C@]1(N)CC=N[C@@H]1CN

| product | barrier (kJ/mol) | reaction energy (kJ/mol) |
|---|---|---|
| N#C[C@]1(N)C[C@@H]2NC[C@H]1N2 | 241 ± 3 | -1 ± 3 |
| C=N.N#CC1(N)C=NCC1 | 253 ± 3 | 118 ± 3 |
| N#CC1(N)CC=N[C-]1C[NH3+] | 265 ± 3 | 216 ± 3 |
| N#C[C@]1(N)C[C]N[C@@H]1CN | 349 ± 3 | 146 ± 3 |
| C/C=N\C(CN)C(=N)C#N | 440 ± 3 | 71 ± 3 |

Reactions of NBC/C=C/S

| product | barrier (kJ/mol) | reaction energy (kJ/mol) |
|---|---|---|
| C=CC(S)BN | 126 ± 2 | 8 ± 2 |
| NB1CC1CS | 222 ± 2 | 65 ± 2 |
| B=N.C=CCS | 228 ± 2 | 151 ± 2 |
| NBCCC=S | 252 ± 2 | 4 ± 2 |
| NB1CCC1S | 282 ± 2 | -4 ± 2 |
| NB/C=C\CS | 297 ± 2 | -3 ± 2 |
| SC1CCBN1 | 341 ± 2 | -39 ± 2 |

Reactions of CCC(N)(NN)[SiH2]C

| product | barrier (kJ/mol) | reaction energy (kJ/mol) |
|---|---|---|
| CC/C(=N/N)[SiH2]C.N | 229 ± 2 | 10 ± 2 |
| CCC([NH3+])(NN)[SiH-]C | 256 ± 2 | 193 ± 2 |

Reactions of C1=CC=CCCN=1

| product | barrier (kJ/mol) | reaction energy (kJ/mol) |
|---|---|---|
| C1=CC2CCN=C12 | 125 ± 2 | 9 ± 2 |
| N#C/C=C\C1CC1 | 138 ± 9 | -94 ± 2 |
| C=C/C=C\C1=NC1 | 193 ± 2 | 38 ± 2 |
| C1=NC2=CC2CC1 | 267 ± 3 | 82 ± 2 |

Reactions of CO[C@H](N)[C@H]([SiH3])S

| product | barrier (kJ/mol) | reaction energy (kJ/mol) |
|---|---|---|
| CO.N=CC([SiH3])S | 241 ± 2 | 76 ± 2 |
| COCN.[SiH3]C=S | 332 ± 2 | 127 ± 2 |

Reactions of C[BH2-]N(C#[S+])CO

| product | barrier (kJ/mol) | reaction energy (kJ/mol) |
|---|---|---|
| CBN(C=S)CO | 52 ± 2 | -163 ± 2 |
| C/[BH-]=N\C#[S+].C=O.[H][H] | 102 ± 2 | 13 ± 2 |
| C=O.C[BH2-]N=C=[SH+] | 114 ± 2 | 100 ± 2 |

Reactions of C=CN1CO1.CC(O)NCP

| product | barrier (kJ/mol) | reaction energy (kJ/mol) |
|---|---|---|
| C[C@@H](NCP)O[C@@H](C)N1CO1 | 226 ± 3 | -88 ± 3 |
| CC(NCP)OCCN1CO1 | 256 ± 3 | -60 ± 3 |

Reactions of C=C(Cl)/C(=C\COC)C(C)=O

| product | barrier (kJ/mol) | reaction energy (kJ/mol) |
|---|---|---|
| COCC1CC(Cl)=C1C(C)=O | 165 ± 3 | 0 ± 3 |
| C=C/C(C(C)=O)=C(/Cl)COC | 208 ± 3 | 4 ± 3 |
| C=C=C(/C=C/OC)C(C)=O.Cl | 213 ± 3 | 92 ± 3 |
| C=CC(C(=C)Cl)C(C)=O.C=O | 215 ± 3 | 49 ± 3 |
| C=C=C(/C=C\OC)C(C)=O.Cl | 221 ± 3 | 90 ± 3 |
| CC(=O)C1=CCOCCC1Cl | 391 ± 3 | -82 ± 3 |